Lowest calculated barriers found (electronic energies, gas phase; products apart; closed-shell steps only)

From CC#C[SiH2]OC[N+](=O)[O-]

| product | barrier (kcal/mol) | reaction energy (kcal/mol) | kind |
|---|---|---|---|
| C=O.CC#C[SiH2]ON=O | 33.2 ± 0.7 | +19.2 ± 0.6 | loss of formaldehyde |
| CC#C[SiH]1OCN(O)O1 | 46.6 ± 0.7 | -27.5 ± 0.6 |  |
| CC#C[SiH2]OCON=O | 54.7 ± 0.6 | -0.7 ± 0.6 | [1,2] shift of a group |
| CC#C[SiH](O)OCN=O | 56.4 ± 2.1 | -46.5 ± 0.6 |  |
| CC#C[SiH2]O/C=[N+](\[O-])O | 68.9 ± 0.6 | +12.9 ± 0.6 | [1,3] hydrogen shift |

From CC(C)(C)CO[SiH3]

| product | barrier (kcal/mol) | reaction energy (kcal/mol) | kind |
|---|---|---|---|
| CC1(C)CO[SiH2]C1.[H][H] | 72.2 ± 0.5 | +12.9 ± 0.5 | loss of hydrogen |
| CC(C)(C)C=O.[SiH4] | 74.5 ± 0.5 | +41.4 ± 0.5 |  |
| CC(C)(CO)C[SiH3] | 84.9 ± 0.5 | +24.3 ± 0.5 |  |
| CC1(C)CC1.O[SiH3] | 90.7 ± 0.5 | +20.8 ± 0.5 |  |
| CC(C)(C)C.O=[SiH2] | 91.8 ± 0.5 | +24.7 ± 0.5 |  |
| C=C(C)C.CO[SiH3] | 110.3 ± 0.5 | +26.6 ± 0.5 |  |

From [SiH3]OCCCl

| product | barrier (kcal/mol) | reaction energy (kcal/mol) | kind |
|---|---|---|---|
| C=CO[SiH3].Cl | 64.1 ± 0.3 | +15.3 ± 0.4 | loss of hydrogen chloride |
| CC(Cl)O[SiH3] | 68.4 ± 0.4 | -5.7 ± 0.3 |  |
| C=CCl.O[SiH3] | 71.9 ± 0.4 | +14.5 ± 0.3 |  |
| CCO[SiH2]Cl | 78.8 ± 0.4 | -42.3 ± 0.3 |  |
| C1CO1.[SiH3]Cl | 80.5 ± 0.3 | +30.2 ± 0.3 |  |

From CS(=O)CO[SiH2]c1ccccc1

| product | barrier (kcal/mol) | reaction energy (kcal/mol) | kind |
|---|---|---|---|
| [CH2-][S+](O)CO[SiH2]c1ccccc1 | 51.8 ± 0.8 | +30.0 ± 0.8 | [1,3] hydrogen shift |
| C[S+](O)[CH-]O[SiH2]c1ccccc1 | 53.9 ± 0.8 | +30.1 ± 0.8 | [1,3] hydrogen shift |
| C[S+]1[CH-]O[SiH2]C2(C=CC=CC2)O1 | 94.0 ± 0.9 | +65.6 ± 0.8 |  |
| C[S+]1[CH-]O[SiH2]C2C=CC=CC2O1 | 94.4 ± 0.8 | +60.4 ± 0.8 |  |

From NCO[SiH2]CF

| product | barrier (kcal/mol) | reaction energy (kcal/mol) | kind |
|---|---|---|---|
| C=O.N[SiH2]CF | 41.2 ± 0.4 | +25.9 ± 0.4 | loss of formaldehyde |
| C=N.O[SiH2]CF | 45.2 ± 0.5 | +16.0 ± 0.4 |  |
| C[SiH](F)OCN | 51.1 ± 0.4 | -68.2 ± 0.4 |  |
| C=[SiH]OCN.F | 81.9 ± 0.4 | +24.4 ± 0.4 | loss of hydrogen fluoride |

From C#CC[SiH2]OCSC

| product | barrier (kcal/mol) | reaction energy (kcal/mol) | kind |
|---|---|---|---|
| C=C=C[SiH2]OCSC | 39.7 ± 0.6 | -3.0 ± 0.6 | [1,3] shift of a group |
| C#CC[SiH2]OC.C=S | 82.1 ± 0.6 | +27.1 ± 0.6 |  |

From CS(=O)(=O)CO[SiH2]CN

| product | barrier (kcal/mol) | reaction energy (kcal/mol) | kind |
|---|---|---|---|
| C[SH]1(=O)CO[SiH](CN)O1 | 55.7 ± 0.7 | +24.2 ± 0.6 |  |
| CS(=O)(=O)CO[SiH-]C[NH3+] | 56.1 ± 0.6 | +37.9 ± 0.6 | [1,3] hydrogen shift |
| C=S(=O)(O)CO[SiH2]CN | 64.8 ± 0.6 | +47.9 ± 0.6 | [1,3] hydrogen shift |
| CS(=O)(O)=CO[SiH2]CN | 67.5 ± 0.6 | +55.2 ± 0.6 | [1,3] hydrogen shift |
| CS(=O)(=O)C=O.NC[SiH3] | 81.1 ± 0.6 | +53.3 ± 0.6 |  |

From Cc1ccc(CO[SiH3])cc1

| product | barrier (kcal/mol) | reaction energy (kcal/mol) | kind |
|---|---|---|---|
| CC1=CC2[SiH2]OCC2=CC1 | 61.5 ± 0.7 | +10.1 ± 0.7 |  |
| CC1=CCC2=CC1[SiH2]OC2 | 70.0 ± 0.7 | +44.6 ± 0.7 |  |

From CCO[SiH2]S(C)(=O)=O

| product | barrier (kcal/mol) | reaction energy (kcal/mol) | kind |
|---|---|---|---|
| CCO[SiH2]OS(C)=O | 16.9 ± 0.6 | -27.8 ± 0.6 | [1,2] shift of a group |
| C=S(=O)(O)[SiH2]OCC | 62.1 ± 0.6 | +43.1 ± 0.6 | [1,3] hydrogen shift |
| C=C.CS(=O)(=O)[SiH2]O | 62.6 ± 0.6 | +16.1 ± 0.6 | loss of ethylene |
| C.CCO[SiH]1OS1=O | 71.2 ± 2.1 | -5.1 ± 0.6 | loss of methane |
| CC=O.CS(=O)(=O)[SiH3] | 72.8 ± 0.6 | +45.2 ± 0.6 | loss of acetaldehyde |

From O=CCO[SiH2]C(F)(F)F

| product | barrier (kcal/mol) | reaction energy (kcal/mol) | kind |
|---|---|---|---|
| FC(F)(F)[SiH]1OCCO1 | 47.5 ± 0.6 | -36.2 ± 0.6 |  |
| FC(F)(F)C1CO[SiH2]O1 | 53.8 ± 0.6 | -38.6 ± 0.6 |  |
| O/C=C/O[SiH2]C(F)(F)F | 72.1 ± 0.6 | +11.9 ± 0.7 | [1,3] hydrogen shift |
| C=CO.O=[SiH]C(F)(F)F | 76.1 ± 0.8 | +38.6 ± 0.7 |  |
| F.O=CCO[SiH]=C(F)F | 83.3 ± 0.6 | +56.8 ± 0.7 | loss of hydrogen fluoride |
| C=C=O.O[SiH2]C(F)(F)F | 88.9 ± 0.6 | +10.3 ± 0.6 | loss of ketene |

From COCCO[SiH2]S(C)(=O)=O

| product | barrier (kcal/mol) | reaction energy (kcal/mol) | kind |
|---|---|---|---|
| COCCO[SiH2]OS(C)=O | 13.6 ± 0.7 | -26.1 ± 0.7 | [1,2] shift of a group |
| COCCO[SiH]=S(C)(=O)O | 52.9 ± 0.7 | +36.4 ± 0.7 | [1,3] hydrogen shift |
| C=S(=O)(O)[SiH2]OCCOC | 58.8 ± 0.7 | +40.8 ± 0.7 | [1,3] hydrogen shift |
| C.CS(=O)(=O)[SiH]1OCCO1 | 63.3 ± 0.7 | -35.4 ± 0.7 | loss of methane |
| CCO[SiH](OC)S(C)(=O)=O | 70.5 ± 0.8 | -44.7 ± 0.7 |  |
| COC1CO[SiH2]S1(C)(=O)O | 71.5 ± 0.7 | +55.3 ± 0.7 |  |
| COCC1O[SiH2]1.CS(=O)O | 73.6 ± 0.7 | +46.5 ± 0.7 |  |
| C=CO[SiH2]S(C)(=O)=O.CO | 76.5 ± 0.7 | +18.3 ± 0.7 | loss of methanol |
| C.CS(=O)(=O)[SiH2]OCC=O | 91.2 ± 2.1 | +0.4 ± 0.7 | loss of methane |

From C#CCO[SiH2]c1ccncc1

| product | barrier (kcal/mol) | reaction energy (kcal/mol) | kind |
|---|---|---|---|
| C1=CO[SiH2][C@H]2C=CN=C[C@@H]2C=1 | 59.9 ± 0.8 | +21.3 ± 0.8 |  |
| C1=N[C@H]2C=C3[SiH2]OCC2=C[C@H]13 | 70.4 ± 0.8 | +35.7 ± 0.8 |  |